Calculated reaction energies (electronic energies, gas phase; products apart; closed-shell steps only)

OP(F)C1=C[O:1][CH2:2]1>>OP(F)C(C=[O:1])=[CH2:2]
broken O1–C2
energy change -27 ± 1 kcal/mol

F[P:2](C1=C[O:3][CH2:4]1)[OH:1]>>F/[P:2]=C(/C=[O:3])[CH2:4][OH:1]
broken O1–P2, O3–C4; formed O1–C4
energy change 1 ± 1 kcal/mol

C1=C([P:2]([OH:1])[F:3])CO1>>C1=C([P:2]=[O:1])CO1.[FH:3]
broken O1–H4, P2–F3; formed F3–H4
energy change 35 ± 1 kcal/mol

F[P:2]([OH:1])[C:3]1=COC1>>C1=[CH:3]CO1.F[P:2]=[O:1]
broken O1–H4, P2–C3; formed C3–H4
energy change 12 ± 1 kcal/mol

OP(F)[C:1]1=[CH:2][O:3][CH2:4]1>>OP(F)[C:1]#[CH:2].[O:3]=[CH2:4]
broken C1–C4, C2–O3
energy change 21 ± 1 kcal/mol


C[C:1]1(N)C(F)=C(F)[CH2:2]1>>C/[C:1](N)=C(/F)C(F)=[CH2:2]
broken C1–C2
energy change -14 ± 1 kcal/mol

C[C:1]1(N)C(F)=C(F)[CH2:2]1>>C/[C:1](N)=C(\F)C(F)=[CH2:2]
broken C1–C2
energy change -14 ± 1 kcal/mol

CC1([NH2:1])C(F)=C(F)[CH2:2]1>>CC1([NH3+:1])[C-](F)C(F)=[CH:2]1
broken C2–H3; formed N1–H3
energy change 59 ± 1 kcal/mol

C[C:1]1([NH2:2])C[C:3](F)=C1F>>C[C:1]1=C(F)[C:3](F)([NH2:2])C1
broken C1–N2; formed N2–C3
energy change -11 ± 1 kcal/mol


CN[C@@H:1](C(C)=[O:2])[C@H:3]1C[NH:4]1>>C1[CH:3]=[N:4]1.CN/[CH:1]=C(/C)[OH:2]
broken C1–C3, N4–H5; formed O2–H5
energy change 38 ± 1 kcal/mol

CN[C@@H:1](C(C)=O)[C@H:2]1C[NH:3]1>>CN/[C:1](C(C)=O)=[CH:2]\C[NH2:3]
broken C1–H4, C2–N3; formed N3–H4
energy change -16 ± 1 kcal/mol

CN[C@@H](C(C)=O)[C@H:1]1[CH2:2][NH:3]1>>CNC(C(C)=O)/[CH:1]=[N:3]/[CH3:2]
broken C1–C2, N3–H4; formed C2–H4
energy change -14 ± 1 kcal/mol

CN[C@@H](C([CH3:1])=[O:2])[C@H]1CN1>>CN[C@@H](C(=[CH2:1])[OH:2])[C@H]1CN1
broken C1–H3; formed O2–H3
energy change 8 ± 1 kcal/mol

CN[C@@H:1](C(C)=[O:2])[C@@H:3]1N[CH2:4]1>>CN/[CH:1]=C(/C)[OH:2].N1[CH:3]=[CH:4]1
broken C1–C3, C4–H5; formed O2–H5
energy change 71 ± 1 kcal/mol


C/C([O:2][CH3:1])=[N:3]\N(C)C>>CC(=[O:2])[N:3](N(C)C)[CH3:1]
broken C1–O2; formed C1–N3
energy change -15 ± 1 kcal/mol

CO/C(=N/[N:2](C)[CH3:3])[CH3:1]>>COC(/N=[N:2]/C)=[CH2:1].[CH4:3]
broken C1–H4, N2–C3; formed C3–H4
energy change 24 ± 1 kcal/mol

CO/[C:1](=N/[N:3](C)C)[CH3:2]>>CO/[C-:1]=N/[N+:3](C)(C)[CH3:2]
broken C1–C2; formed C2–N3
energy change 55 ± 1 kcal/mol


CC([SH:1])[CH:2]=[NH:3]>>C[C@@H]1[S:1][C@@H:2]1[NH2:3]
broken S1–H4; formed S1–C2, N3–H4
energy change 0 ± 1 kcal/mol

C[CH:1](S)C=[NH:2]>>C/[C:1](S)=C\[NH2:2]
broken C1–H3; formed N2–H3
energy change 0 ± 1 kcal/mol

C[CH:1](C=N)[SH:2]>>C[C:1](C=N)=[S:2].[H:3][H:4]
broken C1–H3, S2–H4; formed H3–H4
energy change 30 ± 1 kcal/mol


CO/C(C=[S:1])=[CH:2]/C#N>>COC1=C[S:1][CH:2]1C#N
formed S1–C2
energy change 8 ± 1 kcal/mol

CO/C(C=[S:1])=C/C#[N:2]>>COC1=C[S:1][N:2]=C=C1
formed S1–N2
energy change 45 ± 1 kcal/mol

CO/C(C=[S:1])=[CH:2]/[C:3]#[N:4]>>COC1=C[S:1][C:3]2=[N:4][CH:2]12
formed S1–C3, C2–N4
energy change 47 ± 1 kcal/mol

N#C/[CH:2]=C(\C=S)O[CH3:1]>>N#C[CH2:2]/C(=C/[S-])[O+]=[CH2:1]
broken C1–H3; formed C2–H3
energy change 39 ± 2 kcal/mol

N#C/[CH:2]=C(\C=S)O[CH3:1]>>N#C[CH2:2]/C(=C\[S-])[O+]=[CH2:1]
broken C1–H3; formed C2–H3
energy change 38 ± 1 kcal/mol

N#C/C=[C:3](\C=[S:4])[O:2][CH3:1]>>N#CC=[C:3]=C[SH:4].[CH2:1]=[O:2]
broken C1–H5, O2–C3; formed S4–H5
energy change 32 ± 1 kcal/mol


CC[C:1]1(CCl)[CH2:2][O:3]1>>CC[CH:1](CCl)[CH:2]=[O:3]
broken C1–O3, C2–H4; formed C1–H4
energy change -19 ± 1 kcal/mol

CC[C:1]1([CH2:2][Cl:3])C[O:4]1>>CC[C:1]1([Cl:3])C[O:4][CH2:2]1
broken C1–O4, C2–Cl3; formed C1–Cl3, C2–O4
energy change 1 ± 1 kcal/mol

CC[C:1]1([CH2:2]Cl)C[O:3]1>>CC/[C:1](C[OH:3])=[CH:2]\Cl
broken C1–O3, C2–H4; formed O3–H4
energy change -8 ± 1 kcal/mol

C[CH2:1][C:2]1(CCl)C[O:3]1>>C/[CH:1]=[C:2](\CCl)C[OH:3]
broken C1–H4, C2–O3; formed O3–H4
energy change -9 ± 1 kcal/mol

C[CH2:1][C:2]1(CCl)C[O:3]1>>C/[CH:1]=[C:2](/CCl)C[OH:3]
broken C1–H4, C2–O3; formed O3–H4
energy change -8 ± 1 kcal/mol

CC[C:1]1([CH2:2]Cl)C[O:3]1>>CC/[C:1](C[OH:3])=[CH:2]/Cl
broken C1–O3, C2–H4; formed O3–H4
energy change -8 ± 1 kcal/mol


CCO[CH:1]1NC=C=[N:2]1>>CCO/[CH:1]=[NH+]/[CH-]C#[N:2]
broken C1–N2
energy change -34 ± 2 kcal/mol

C(OC1N=[C:2]=[CH:3]N1)[CH3:1]>>C1O[C@H]2N=[CH:2][C@H:3](N2)[CH2:1]1
broken C1–H4; formed C1–C3, C2–H4
energy change -68 ± 2 kcal/mol